Isomers by computed energy, kcal/mol (gas phase, no zero-point energy; best shapes found; machine-learned potential, ±0.6 kcal/mol)

| isomer | energy |
|---|---|
| FC(F)c1cc[nH]n1 | 0 |
| FC(F)c1ccn[nH]1 | 2 |
| N=C=CC(=N)C(F)F | 27 |
| FC(F)C1C=CN=N1 | 29 |
| FC(F)c1c[c-][nH+][nH]1 | 52 |

| isomer | energy |
|---|---|
| CCc1cc[nH]n1 | 0 |
| CCc1ccn[nH]1 | 0 |
| CCC(=N)C=C=N | 24 |
| CCC1C=CN=N1 | 28 |

| isomer | energy |
|---|---|
| C#Cc1cc(S(C)=O)[nH]n1 | 0 |
| C#CC1=NNC2(C1)CS2=O | 21 |
| C#Cc1cc([S+]([CH2-])O)[nH]n1 | 27 |

| isomer | energy |
|---|---|
| CN=C=C(Cl)OC#N | 0 |
| N#CO/C(Cl)=C1\CN1 | 6 |
| N#CO[C@]1(Cl)[C@H]2N[C@H]21 | 18 |